Lowest calculated barriers found (gas phase, no zero-point energy; products apart; ±0.02 eV)

**NCSC1(N)CO1**
  N=C(CO)SCN   Ea = 1.25 eV; ΔE -0.85 eV
  NCS/C(N)=C\O   Ea = 2.23 eV; ΔE -0.65 eV
  NCSCC(N)=O   Ea = 2.29 eV; ΔE -1.79 eV
  N=C1CO1.NCS   Ea = 2.46 eV; ΔE +1.02 eV